Calculated reactions, lowest barriers found (electronic energies, gas phase; reactants and products apart; closed-shell steps only; from a machine-learned potential)

# O[C@@H](P)[C@H]1CN1

| product | barrier (kJ/mol) | reaction energy (kJ/mol) |
|---|---|---|
| O.P=CC1CN1 | 234 ± 2 | 49 ± 2 |
| O[PH2]=CC1CN1 | 287 ± 2 | 34 ± 2 |
| O[C@@H]1C[C@H]1NP | 307 ± 2 | -22 ± 2 |
| C1CN1.O=CP | 347 ± 2 | 86 ± 2 |
| O.P/C=C1/CN1 | 352 ± 2 | 88 ± 2 |

# C#CC1=CCOC=C1C(=C)C

| product | barrier (kJ/mol) | reaction energy (kJ/mol) |
|---|---|---|
| C#C/C(C=C)=C(/C=O)C(=C)C | 102 ± 2 | 15 ± 2 |

# OCC(O)C1OCCO1

| product | barrier (kJ/mol) | reaction energy (kJ/mol) |
|---|---|---|
| OCCO/C=C(\O)CO | 314 ± 2 | 54 ± 2 |
| O.O=CCC1OCCO1 | 325 ± 2 | 22 ± 2 |
| O.O/C=C/C1OCCO1 | 336 ± 2 | 56 ± 2 |
| O.OCC=C1OCCO1 | 344 ± 2 | 51 ± 2 |
| C=CO[C@@H](O)[C@H](O)CO | 345 ± 2 | 26 ± 2 |
| CC=O.O=CC(O)CO | 353 ± 2 | 34 ± 2 |
| O=C(CO)C1OCCO1.[H][H] | 394 ± 2 | 117 ± 2 |
| C=O.OCC1OCCO1 | 458 ± 2 | 100 ± 2 |

# CN1OC[C@@H]2C[C@@]1(S)C2=N

| product | barrier (kJ/mol) | reaction energy (kJ/mol) |
|---|---|---|
| C[NH+]1OCC2CC1([S-])C2=N | 126 ± 3 | 50 ± 3 |
| C=N[C@@]1(S)C[C@@H](CO)C1=N | 211 ± 3 | -135 ± 3 |
| CN1OCC(C=N)CC1=S | 251 ± 3 | -99 ± 3 |
| C=C(S)N(C)OCC=C=N | 252 ± 3 | 65 ± 3 |
| CC1CON(C)C(=S)C1=N | 265 ± 3 | -122 ± 3 |
| CN1OC[C@@H](C#N)C[C@@H]1S | 320 ± 3 | -124 ± 3 |

# CCSC(Cl)/C(C)=C\N

| product | barrier (kJ/mol) | reaction energy (kJ/mol) |
|---|---|---|
| CCS/C=C(/C)C=N.Cl | 71 ± 3 | 49 ± 3 |
| C/C(C=N)=C/Cl.CCS | 186 ± 3 | 81 ± 3 |
| C/C(=C/N)C(S)Cl.C=C | 317 ± 3 | 115 ± 3 |

# CC[SiH2]/C(C)=C(\O)C=O

| product | barrier (kJ/mol) | reaction energy (kJ/mol) |
|---|---|---|
| CC[SiH2][C@@]1(C)C(=O)[C@H]1O | 151 ± 3 | 123 ± 3 |
| C=C([SiH2]CC)/C(O)=C\O | 174 ± 3 | 69 ± 3 |
| CC[SiH2]/C(C)=C1\OC1O | 216 ± 3 | 123 ± 3 |
| CC[SiH2]C1(C)O/C1=C\O | 236 ± 9 | 163 ± 3 |
| CC[SiH2]C(C)C(=O)C=O | 277 ± 3 | -9 ± 3 |

# C=C[C@@H]1S[C@@H](CS)SON1C

| product | barrier (kJ/mol) | reaction energy (kJ/mol) |
|---|---|---|
| C=CC1SC(CS)S(=O)N1C | 107 ± 9 | -159 ± 3 |
| C=NOSC(CS)S/C=C/C | 215 ± 3 | 4 ± 3 |
| C/C=C\N(C)OSC(=S)CS | 269 ± 9 | 14 ± 3 |

# COC[SiH3].N#CC1(F)CS1

| product | barrier (kJ/mol) | reaction energy (kJ/mol) |
|---|---|---|
| COC[SiH2]/N=C/C1(F)CS1 | 190 ± 3 | -123 ± 3 |
| COC[SiH2]SC(C)(F)C#N | 236 ± 9 | -201 ± 3 |
| COC/C(=N\[SiH3])C1(F)CS1 | 238 ± 3 | -120 ± 3 |

# CN(CO)OC(=O)C1CC1

| product | barrier (kJ/mol) | reaction energy (kJ/mol) |
|---|---|---|
| C=NCO.O=C(O)C1CC1 | 163 ± 3 | -77 ± 3 |
| C/N=C\O.O=C(O)C1CC1 | 179 ± 3 | -121 ± 3 |
| CN1COC(O)(C2CC2)O1 | 186 ± 3 | 35 ± 3 |
| C=O.CNOC(=O)C1CC1 | 188 ± 3 | 79 ± 3 |

# C/N=C1\CC=NNC1O

| product | barrier (kJ/mol) | reaction energy (kJ/mol) |
|---|---|---|
| C/N=C(/C=O)C/C=N\N | 195 ± 3 | 42 ± 3 |
| C/N=C1/C=NN=CC1.O | 250 ± 3 | 74 ± 3 |

# CN(C=O)C(N)=C=CS

| product | barrier (kJ/mol) | reaction energy (kJ/mol) |
|---|---|---|
| CN(C=O)C([NH3+])=C=C[S-] | 123 ± 3 | 102 ± 3 |
| CN(C=O)/C(N)=C/C=S | 139 ± 3 | -123 ± 3 |
| C#CC(=N)N(C)C=O.S | 151 ± 3 | 65 ± 3 |
| C/N=C/O.N=C=C=CS | 193 ± 3 | 149 ± 3 |
| CN(C=O)/C(N)=C\C=S | 230 ± 3 | -87 ± 3 |
| CN1C(=N)/C(=C/S)C1O | 250 ± 3 | -9 ± 3 |

# C[C@@](O)(CCP)[C@H](N)[SiH3]

| product | barrier (kJ/mol) | reaction energy (kJ/mol) |
|---|---|---|
| C/C(CCP)=C(\N)[SiH3].O | 278 ± 3 | 41 ± 3 |
| C=C(CCP)C(N)[SiH3].O | 285 ± 3 | 77 ± 3 |
| C=C[C@@](C)(O)[C@H](N)[SiH3].P | 325 ± 3 | 109 ± 3 |
| C[C@](O)(CN)C[C@@H]([SiH3])P | 364 ± 3 | -16 ± 3 |
| CC[C@@](C)(OP)[C@H](N)[SiH3] | 369 ± 3 | -4 ± 3 |